Lowest calculated barriers found (gas phase, no zero-point energy; products apart; from a machine-learned potential, ±0.7 kcal/mol)

# N/C(O)=C\C(=O)CC(F)F

| product | barrier (kcal/mol) | reaction energy (kcal/mol) |
|---|---|---|
| N=C(O)/C=C(\O)CC(F)F | 6.8 | 3.9 |
| NC(=O)/C=C(\O)CC(F)F | 42.0 | -10.1 |
| NC(=O)CC(=O)CC(F)F | 46.0 | -7.2 |
| N/C(O)=C\C(O)=C/C(F)F | 61.8 | 20.9 |
| N=C=CC(=O)CC(F)F.O | 68.6 | 34.9 |